Loss of chloromethane, calculated reaction energy and barrier (gas phase, no zero-point energy; relative to the pair in contact; products in contact; closed-shell steps only)

(reaction energy, barrier; kcal/mol)
CCCCl.[C-]#N → C=C.CCl.[C-]#N: 25.1 ± 0.4, 73.3 ± 0.5
C=[O+]C.CSCCl → C=O.C=[S+]C.CCl: 4.6 ± 0.5, 47.7 ± 0.5
C=[O+]C.OCCl → C=O.C=[OH+].CCl: -0.3 ± 0.4, 54.0 ± 0.4
O=C(O)CCl.[Br-] → CCl.O=C=O.[Br-]: -10.8 ± 0.4, 46.2 ± 0.4
C=[O+]C.ClCOc1ccccc1 → C=O.C=[O+]c1ccccc1.CCl: 11.2 ± 0.8, 55.4 ± 0.9